Easiest reactions found, calculated (gas phase, electronic energies; reactants and products apart; closed-shell steps only; from a machine-learned potential)

{"reactant": "C=C1O[C@H](O)C[C@]1(C)O", "reactions_kcal_mol": [{"product": "C=C(O)C(C)(O)CC=O", "barrier": 47.2, "reaction_energy": 6.5, "error": 0.4}]}

{"reactant": "C=C=C(CN)C(C)C=C(N)N", "reactions_kcal_mol": [{"product": "C/C=C/C(=N)N.C=C=CCN", "barrier": 59.8, "reaction_energy": 17.1, "error": 0.8}]}

{"reactant": "C=CC(S)NN.C=COC(=C)Cl", "reactions_kcal_mol": [{"product": "C=C[C@H](S)NN[C@@H](C)OC(=C)Cl", "barrier": 52.1, "reaction_energy": -26.7, "error": 0.9, "type": "addition"}]}

{"reactant": "CCC1(Cl)SC=NS1", "reactions_kcal_mol": [{"product": "CC[C-]1SN=C[S+]1Cl", "barrier": 23.2, "reaction_energy": 18.1, "error": 0.6, "type": "[1,2] shift of a group"}, {"product": "CC/C(Cl)=[S+]\\N=C/[S-]", "barrier": 38.5, "reaction_energy": 33.2, "error": 0.6, "type": "ring opening"}, {"product": "[C-]#[N+]SC(S)(Cl)CC", "barrier": 61.8, "reaction_energy": 33.4, "error": 0.6}, {"product": "CCC1(Cl)S[C]NS1", "barrier": 69.2, "reaction_energy": 30.0, "error": 0.6, "type": "[1,2] hydrogen shift"}]}

{"reactant": "CC(=O)/C(C)=C(/C)OO", "reactions_kcal_mol": [{"product": "C.Cc1ooc(=O)c1C", "barrier": 64.2, "reaction_energy": -18.4, "error": 0.4, "type": "loss of methane"}, {"product": "C=C(O)/C(C)=C(/C)OO", "barrier": 68.8, "reaction_energy": 10.9, "error": 0.4, "type": "[1,3] hydrogen shift"}]}

{"reactant": "CCC(OC(C)=N)N(C)N", "reactions_kcal_mol": [{"product": "CC[C-](OC(C)=N)N(C)[NH3+]", "barrier": 75.3, "reaction_energy": 72.9, "error": 0.7, "type": "[1,3] hydrogen shift"}, {"product": "C=C=N.CCC(O)N(C)N", "barrier": 81.3, "reaction_energy": 36.4, "error": 0.7}, {"product": "C.CCC(OC#N)N(C)N", "barrier": 110.7, "reaction_energy": 21.6, "error": 0.7, "type": "loss of methane"}]}

{"reactant": "C=C(C)C(C)(C#CC)SC", "reactions_kcal_mol": [{"product": "C=S.CC#CC(C)=C(C)C", "barrier": 38.9, "reaction_energy": 20.4, "error": 0.7}, {"product": "C=C(C)C(C)=C=CC.C=S", "barrier": 39.1, "reaction_energy": 22.1, "error": 0.7}, {"product": "C=C=C.CC=C=C(C)SC", "barrier": 72.9, "reaction_energy": 35.1, "error": 0.7}, {"product": "C#CC.CC=C=C(C)SC", "barrier": 76.6, "reaction_energy": 33.7, "error": 0.7}]}

{"reactant": "CPC(C)(C)[C@H]([SiH3])[C@]1(C)CO1", "reactions_kcal_mol": [{"product": "CPC(C)(C)[C@H]([SiH3])[C@@H](C)C=O", "barrier": 53.1, "reaction_energy": -18.9, "error": 2.1}, {"product": "CC1(C[SiH3])CO1.CP=C(C)C", "barrier": 85.1, "reaction_energy": 15.3, "error": 0.8}]}